Loss of methylamine: 5 computed examples (gas phase, no zero-point energy; products apart; closed-shell steps only)

(reaction energy, barrier; kcal/mol)
CN[C@@H](O)C[C@@H](C)CF → CC(CF)CC=O.CN: 13.4 ± 0.6, 38.1 ± 0.6
CNSCCCl → CN.S=CCCl: 15.4 ± 0.4, 51.1 ± 0.4
NCB(S)CN → CN.NCB=S: 13.8 ± 0.4, 58.5 ± 0.4
CNCC[C@@](F)(CN)[C@@H](C)N → CN.CNC/C=C(\F)C(C)N: 25.7 ± 0.8, 88.4 ± 2.2
CNC(C)(C)NCN → CC(C)=NCN.CN: 12.4 ± 0.6, 55.5 ± 0.6